Isomers by computed energy, kcal/mol (electronic energies, gas phase; best shapes found)

| isomer | energy |
|---|---|
| CC1(C)CSCC1=O | 0.0 |
| COC1=C(C)CSC1 | 23.4 ± 0.6 |
| C=C(C)C(C=S)OC | 44.3 ± 0.6 |

| isomer | energy |
|---|---|
| C=C1CCC(C)C(=N)N1C | 0.0 |
| CN=C1CCC(=CN)CC1 | 10.0 ± 0.7 |
| C=C1CCC(=C)N(C)C1N | 17.4 ± 0.7 |
| C=CCCC(=C)N(C)C=N | 28.2 ± 0.7 |
| C=NC(=C)CC/C(C)=C/N | 30.2 ± 0.7 |

| isomer | energy |
|---|---|
| O=C1CC(c2ccc(F)cc2)C(=O)N1 | 0.0 |
| O=C1CC(c2ccc(F)cc2)C(O)=N1 | 15.8 ± 1.0 |
| O=C1N=C(O)CC1c1ccc(F)cc1 | 15.8 ± 1.0 |
| CC(C(=O)N=C=O)c1ccc(F)cc1 | 16.9 ± 1.0 |
| O=C=NC(=O)CCc1ccc(F)cc1 | 17.0 ± 1.0 |
| NC(=O)CC(=C=O)c1ccc(F)cc1 | 28.9 ± 1.0 |
| NC(=O)C(C=C=O)c1ccc(F)cc1 | 30.8 ± 1.0 |
| O=C1C[C@]2(c3ccc(F)cc3)O[C@@H]2N1 | 33.9 ± 1.0 |
| O=C=NC(=O)C/C=C1/C=CC(F)=CC1 | 47.5 ± 1.0 |

| isomer | energy |
|---|---|
| C=C1OCSC1COC=O | 0.0 |
| C=C(OC=O)C(=C)SCO | 8.6 ± 0.7 |
| C=C=C(COC=O)SCO | 22.3 ± 0.7 |

| isomer | energy |
|---|---|
| C/C=C/NC(C)N=O | 0.0 |
| C/C=C/N/C=[N+](\C)[O-] | 1.2 ± 0.6 |
| C/C=C/[N-]C(C)[NH+]=O | 24.1 ± 2.1 |

| isomer | energy |
|---|---|
| CC(S)C(=O)CS | 0.0 |
| C[C@H]1S[C@]1(O)CS | 5.2 ± 0.5 |
| C[C@H](S)[C@]1(O)CS1 | 6.6 ± 0.5 |
| C[C@H](S)[C@@]1(O)CS1 | 7.1 ± 0.5 |
| CC(S)/C(O)=C\S | 10.2 ± 0.5 |

| isomer | energy |
|---|---|
| O=C(S)N1CC=CC1F | 0.0 |
| O=C(F)SC1C=NCC1 | 0.1 ± 0.6 |
| OC(=S)N1CC=CC1F | 1.0 ± 0.6 |
| O=C1S[C@H]2CCN1[C@H]2F | 3.5 ± 0.6 |
| O=CS[C@H]1CC=N[C@H]1F | 11.1 ± 0.6 |
| O=C=NCC/C(S)=C/F | 12.8 ± 0.6 |
| O[C@@]12S[C@H]3C[C@@H]1N2[C@H]3F | 22.8 ± 0.6 |

| isomer | energy |
|---|---|
| CC(=O)NC1CC(=O)NC1=O | 0.0 |
| C/C(O)=N/C1CC(=O)NC1=O | 10.3 ± 0.8 |
| C/C(O)=N\C1CC(=O)NC1=O | 12.1 ± 0.8 |
| CC(=O)NC1CC(O)=NC1=O | 14.9 ± 0.8 |
| CC(=O)NC(C)C(=O)N=C=O | 17.5 ± 0.8 |
| CC(=O)NC1CC(=O)N=C1O | 18.6 ± 0.8 |
| C=C(O)NC1CC(=O)NC1=O | 25.6 ± 0.8 |
| CC(=O)/N=C/C(=O)NC(C)=O | 32.0 ± 0.8 |
| CC(=O)/N=C\C(=O)NC(C)=O | 34.4 ± 0.8 |
| CC(=O)N1[C@H]2CC(=O)N[C@]21O | 42.9 ± 0.8 |
| C=C(O)NC(=O)/C=N/C(C)=O | 44.1 ± 0.8 |
| CC(=O)NC1=C([O-])[NH+]=C(O)C1 | 50.6 ± 0.8 |

| isomer | energy |
|---|---|
| C=C1CC(CN)C=C(C)O1 | 0.0 |
| CC#CC(CN)CC(C)=O | 14.9 ± 0.7 |
| C=C(C)OC(C)=C=CCN | 37.4 ± 0.7 |

| isomer | energy |
|---|---|
| CC(=O)C(C)(O)O | 0.0 |
| C=C(O)C(C)(O)O | 12.6 ± 0.3 |
| C[C@@]1(O)O[C@]1(C)O | 17.8 ± 0.3 |